COCC(=O)OC(C)=O with 11 partners: lowest calculated barriers found (electronic energies, gas phase; reactants and products apart; closed-shell steps only; from a machine-learned potential)

barrier and reaction energy in kJ/mol
hydrogen bromide → CC(=O)Br.COCC(=O)O   47 ± 3   -12 ± 3
hydrogen chloride → COCC(O)(Cl)OC(C)=O   105 ± 3   -20 ± 3
nitrone → C=NC.COCC(=O)OC(=O)OC   236 ± 4   -126 ± 4
hydroxylamine → CC(=O)O.COCC(=O)ON   132 ± 3   -52 ± 3
diazomethane → COCC1(OC(C)=O)N=NCO1   83 ± 4   -80 ± 4
water → COCC(=O)OC(C)(O)O   150 ± 2   -40 ± 2
cyclopentadiene → COCC(=O)O[C@](C)(O)[C@H]1C=C=CC1   395 ± 2   229 ± 9
phosphine → COCC(O)(P)OC(C)=O   205 ± 3   -29 ± 3
boron trifluoride → CC(=O)F.COCC(=O)OB(F)F   59 ± 4   34 ± 4
formic acid → COCC(O)(OC=O)OC(C)=O   53 ± 2   -19 ± 2
trimethylamine → CC=O.COCC(=O)OCN(C)C   209 ± 4   48 ± 4